[4+2] cycloaddition, calculated barrier and reaction energy (gas phase, no zero-point energy; relative to separate molecules; from a machine-learned potential)

barrier, reaction energy in kcal/mol
- C=CC=C.CC(N)=C=O → CC1(N)CC=CCC1=O: 19.6 ± 0.6, -54.0 ± 0.6
- O=C=CCS.Oc1ccccc1 → O=C1[C@H]2C=C[C@H](C=C2O)[C@@H]1CS: 44.7 ± 0.9, -5.9 ± 0.8
- CC(=C=O)CO.Oc1ccccc1 → C[C@]1(CO)C(=O)[C@@]2(O)C=C[C@@H]1C=C2: 38.9 ± 0.6, -7.1 ± 0.5
- C=CC(=C)C.O=C=CCCCl → CC1=CCC(CCCl)C(=O)C1: 33.1 ± 0.8, -50.3 ± 0.8
- C=C(O)/N=C\Cl.O=C1NON1Br → OC1=N[C@H](Cl)[C@@]2(NON2Br)OC1: 36.3 ± 0.8, -19.9 ± 0.9
- CC=C=O.c1ccncc1 → C[C@H]1C(=O)[C@H]2C=C[C@@H]1C=N2: 40.0 ± 0.7, -10.2 ± 0.7
- CC(F)=C=O.c1ccncc1 → C[C@]1(F)C(=O)[C@H]2C=C[C@@H]1N=C2: 32.5 ± 0.8, -23.6 ± 0.8
- CC(=C=O)C#N.c1c[nH]cn1 → CC1=C=N[C@H]2NC=N[C@@H]2C1=O: 47.8 ± 0.8, 35.4 ± 0.8
- C=CC(=C)C.O=C=CCc1cccs1 → CC1=CCC(Cc2cccs2)C(=O)C1: 31.4 ± 1.0, -50.1 ± 1.0
- C=CC=C.CN(C)CC=C=O → CN(C)CC1CC=CCC1=O: 34.0 ± 0.8, -48.1 ± 0.8
- C=CC=C.CC(=O)C(C)=C=O → CC(=O)C1(C)CC=CCC1=O: 28.7 ± 0.4, -40.2 ± 0.4
- CC=C=O.c1ccoc1 → C/C=C1/O[C@H]2C=C[C@@H]1O2: 23.3 ± 0.4, 2.4 ± 0.4
- C=C/C=C/OC.CC(=C=O)c1ccncc1 → CO[C@H]1C=CC[C@](C)(c2ccncc2)C1=O: 30.9 ± 1.1, -38.4 ± 1.1
- CC(F)=C=O.Oc1ccccc1 → C[C@]1(F)C(=O)[C@@]2(O)C=C[C@@H]1C=C2: 35.0 ± 0.9, -19.4 ± 0.8
- O=C=CCBr.c1ccoc1 → BrC/C=C1\O[C@H]2C=C[C@@H]1O2: 17.6 ± 0.7, 0.2 ± 0.7